Easiest reactions found, calculated (gas phase, no zero-point energy; reactants and products apart; closed-shell steps only; from a machine-learned potential)

Start: C=CO.COCS

| product | barrier (kcal/mol) | reaction energy (kcal/mol) |
|---|---|---|
| COCSC(C)O | 45.1 ± 0.5 | -22.5 ± 0.5 |
| COCCC=O.S | 53.4 ± 0.5 | -11.1 ± 0.5 |
| COCSCCO | 54.2 ± 0.6 | -19.6 ± 0.5 |
| COC(O)CCS | 83.4 ± 2.1 | -30.2 ± 0.5 |
| CO[C@@H](S)[C@H](C)O | 89.8 ± 0.5 | -27.7 ± 0.5 |


Start: C=CO.COCC(F)F

| product | barrier (kcal/mol) | reaction energy (kcal/mol) |
|---|---|---|
| C=COCC(F)F.CO | 72.8 ± 0.6 | +0.9 ± 0.6 |
| CCC(O)OCC(F)F | 83.3 ± 0.6 | -32.7 ± 0.6 |
| CO[C@@H](C(F)F)[C@@H](C)O | 87.1 ± 0.7 | -23.7 ± 0.6 |
| COCC(F)(F)C(C)O | 89.0 ± 0.7 | -27.6 ± 0.6 |
| COCC(F)(F)CCO | 96.3 ± 0.7 | -26.8 ± 0.6 |


Start: C=CCOC.C=CO

| product | barrier (kcal/mol) | reaction energy (kcal/mol) |
|---|---|---|
| COCC(C)CC=O | 26.4 ± 0.3 | -35.2 ± 0.3 |
| COCCCCC=O | 28.2 ± 0.3 | -34.1 ± 0.3 |
| C=COC(C)COC | 47.9 ± 0.3 | -18.1 ± 0.3 |
| C=COCCCOC | 54.3 ± 0.3 | -17.5 ± 0.3 |


Start: C=CO.COCc1ccco1

| product | barrier (kcal/mol) | reaction energy (kcal/mol) |
|---|---|---|
| COC[C@@]12C=C[C@@H](C[C@H]1O)O2 | 27.9 ± 0.5 | -13.1 ± 0.4 |
| COCC1(CC=O)CC=CO1 | 34.1 ± 0.4 | -16.4 ± 0.4 |
| COCC1=CCC(CC=O)O1 | 35.0 ± 0.4 | -15.9 ± 0.4 |
| COCC1=CC(CC=O)CO1 | 36.3 ± 0.5 | -14.7 ± 0.4 |
| COC[C@@H]1OC=C[C@H]1CC=O | 36.8 ± 0.4 | -14.2 ± 0.4 |
| CO/C=C1/OC=C[C@@H]1[C@H](C)O | 44.6 ± 0.4 | -9.3 ± 0.5 |
| CO/C=C1/OC=CC1CCO | 49.8 ± 0.4 | -4.4 ± 0.5 |
| C=COC1(COC)CC=CO1 | 50.7 ± 0.5 | -3.7 ± 0.4 |
| C=COC1CC=C(COC)O1 | 54.1 ± 0.5 | -4.6 ± 0.4 |
| C=C(O)C1(COC)C=CCO1 | 54.3 ± 0.5 | -7.6 ± 0.4 |


Start: C=CO.COCC1CO1

| product | barrier (kcal/mol) | reaction energy (kcal/mol) |
|---|---|---|
| COCC(O)CCC=O | 56.4 ± 2.0 | -46.9 ± 0.4 |


Start: C=CO.COCNC(C)=O

| product | barrier (kcal/mol) | reaction energy (kcal/mol) |
|---|---|---|
| CC=O.COC/N=C(/C)O | 39.3 ± 0.7 | +2.6 ± 0.7 |
| CC(=O)NCOCCCO | 67.9 ± 2.1 | -21.5 ± 0.7 |


Start: C=CO.COCB(O)O

| product | barrier (kcal/mol) | reaction energy (kcal/mol) |
|---|---|---|
| COCB(O)OC(C)O | 49.7 ± 0.6 | -20.9 ± 0.6 |
| CC(O)COCB(O)O | 89.8 ± 0.6 | -23.9 ± 0.6 |


Start: C=CO.COCCCl

| product | barrier (kcal/mol) | reaction energy (kcal/mol) |
|---|---|---|
| C=COC.CC=O.Cl | 56.1 ± 0.6 | +4.5 ± 0.6 |
| CO[C@@H](CCl)[C@H](C)O | 92.2 ± 0.6 | -26.2 ± 0.6 |